Isomers by computed energy, kJ/mol (gas phase, no zero-point energy; best shapes found)

CC(=O)/N=[SiH]/C=N  0
N=C[SiH2]N1CC1=O  49 ± 2
C=C1ON1[SiH2]C=N  258 ± 2

---

N=C1C=CC(CF)CC1  0
NC1=C[C@H]2[C@H](F)[C@H]2CC1  58 ± 3
NC1=C=CC(CF)CC1  172 ± 3

---

C=C1C=CC([C]F)=C1  0
FC1=C=CC=C2CC12  84 ± 9
FC#C/C=C\C1=CC1  119 ± 9

---

C/C=C1\OC=NC1C[SiH3]  0
C/C=C(/C=C/[SiH3])OC=N  58 ± 3
C=C/C(=C\C[SiH3])OC=N  73 ± 3
[CH]NC(C)C(=O)/C=C/[SiH3]  200 ± 3

---

CC1(Br)CCNP1  0
C[C@H]1PNC[C@H]1Br  8 ± 2
C=NPC(C)(C)Br  75 ± 2

---

CP(C)CC(=O)[O-]  0
CP(C)/C=C(/[O-])O  69 ± 2
C=C([O-])OP(C)C  78 ± 2